Isomers, calculated energies in kcal/mol (electronic energies, gas phase; best shapes found; machine-learned potential, ±0.8 kcal/mol)

CC1=C2C(=N)CC2=C(C)PC1  0.0
C=C1CPC(C)=C=C1C(C)=N  26.5
C=C(N)C1=C=C(C)PCC1=C  30.4
C=C(N)C1=C2C(C)=PCC12C  37.9